Computed reactions, easiest found (gas phase, electronic energies; products apart; machine-learned potential)

Start: CC(Cl)(C=O)OCCO
- C=C(C=O)OCCO.Cl: barrier 177 ± 3 kJ/mol, energy change 61 ± 3 kJ/mol  (loss of hydrogen chloride)
- CC(=C=O)OCCO.Cl: barrier 225 ± 3 kJ/mol, energy change 116 ± 3 kJ/mol  (loss of hydrogen chloride)
- C/C(Cl)=C\O.O=CCO: barrier 248 ± 3 kJ/mol, energy change 62 ± 3 kJ/mol
- CC(=O)C=O.OCCCl: barrier 291 ± 3 kJ/mol, energy change 19 ± 3 kJ/mol
- C=CO.CC(O)(Cl)C=O: barrier 294 ± 3 kJ/mol, energy change 32 ± 3 kJ/mol
- O=CC(CCl)OCCO: barrier 333 ± 3 kJ/mol, energy change 20 ± 3 kJ/mol

---

Start: CC1(C(=O)S)C=CCO1
- CC1(C(O)=S)C=CCO1: barrier 141 ± 3 kJ/mol, energy change 16 ± 3 kJ/mol  ([1,3] hydrogen shift)
- CC1=CCCO1.O=C=S: barrier 179 ± 3 kJ/mol, energy change -33 ± 3 kJ/mol
- C[C@]12C[C@H](CO1)SC2=O: barrier 247 ± 9 kJ/mol, energy change -58 ± 3 kJ/mol
- C[C@]12OC=C[C@H]1[C@]2(O)S: barrier 257 ± 3 kJ/mol, energy change 114 ± 3 kJ/mol
- C.O=C(S)c1ccco1: barrier 304 ± 3 kJ/mol, energy change 11 ± 3 kJ/mol  (loss of methane)